Computed barriers and reaction energies (gas phase, electronic energies; reactants and products apart)

C[C@H:1](Cl)[C@@:2](C)(C=N)[Br:3] → C/[C:1](Cl)=[C:2](\C)C=N.[BrH:3] (loss of hydrogen bromide): broken C1-H4, C2-Br3; formed Br3-H4; barrier 223 ± 2 kJ/mol, reaction energy 71 ± 3 kJ/mol

C[C@@](Br)(C=N)[C@H:2]([CH3:1])[Cl:3] → CC(Br)(C=N)[CH:2]=[CH2:1].[ClH:3] (loss of hydrogen chloride): broken C1-H4, C2-Cl3; formed Cl3-H4; barrier 251 ± 2 kJ/mol, reaction energy 90 ± 2 kJ/mol

C[C@H](Cl)[C@:1](C)([Br:2])[CH:3]=N → CC(Cl)[C:1](C)=[C:3]=N.[BrH:2] (loss of hydrogen bromide): broken C1-Br2, C3-H4; formed Br2-H4; barrier 274 ± 9 kJ/mol, reaction energy 108 ± 2 kJ/mol

---

COCC(F)[OH:1].O=CS[C:2]#[C:3]Br → COCC(F)[O:1]/[C:3](Br)=[CH:2]/SC=O (addition): broken O1-H4; formed O1-C3, H4-C2; barrier 183 ± 4 kJ/mol, reaction energy -148 ± 4 kJ/mol

BrC#CS[CH:3]=[O:2].COCC(F)[OH:1] → COC[C@@H](F)[O:1][C@H:3](SC#CBr)[OH:2] (addition): broken O1-H4; formed O1-C3, H4-O2; barrier 184 ± 4 kJ/mol, reaction energy -13 ± 4 kJ/mol

---

CC(C1CC1)[NH2:1].CS/[N:3]=[CH:2]/C → CS[NH:3][C@H:2](C)[NH:1][C@@H](C)C1CC1 (addition): broken N1-H4; formed N1-C2, H4-N3; barrier 183 ± 3 kJ/mol, reaction energy -47 ± 3 kJ/mol

CC(N)[CH:1]1CC1.CS/[N:3]=[CH:2]/C → CS[NH:3][C@H:2](C)[C:1]1([C@H](C)N)CC1 (addition): broken C1-H4; formed C1-C2, H4-N3; barrier 356 ± 3 kJ/mol, reaction energy -66 ± 3 kJ/mol